Calculated relative energies of isomers, kJ/mol (gas phase, no zero-point energy; best shapes found; from a machine-learned potential)

O=C=C=C=C/C=C/O < O=C/C=C1C=C\1C=O < O=CC#CC=C=CO < O=CC=C=CC#CO < O/C=C1\C=C=C=CO1 < OC1OC=C=C2C=C21
0, 38 ± 1, 65 ± 1, 74 ± 1, 205 ± 1, 325 ± 1

C/C(N)=C(\C)CC=N < CC(=N)/C(C)=C\CN < C/C(N)=C(\C)C1CN1
0, 17 ± 2, 74 ± 2

CC(C)(Br)C1=NCOC1=N < CC(C)(Br)/C(C#N)=N/CO < CC(CBr)/C(C#N)=N/CO < CC(C)(Br)C(=C=N)/N=C/O
0, 55 ± 3, 64 ± 3, 109 ± 3

C=C1OBC(C)=C1O < C=CC(=[OH+])C12C[BH-]1O2 < BOC1=C(O)C(=C)C1 < BO/C(C)=C(/O)C#C < BOC(=C)C(O)=C=C < C=C1[BH2-]OC(=C)C1=[OH+]
0, 126 ± 3, 187 ± 3, 225 ± 3, 226 ± 3, 251 ± 3

C/C(Cl)=N\C(=O)C(=N)F < C=C(Cl)/N=C(\O)C(=N)F < C=C(Cl)/N=C(/[O-])C(=[NH2+])F
0, 40 ± 3, 147 ± 3

CCC1OCN=C1OC < C/C=C1\OCNC1OC < C=NC(OC)C(=O)CC < C/C=C1/OCNC1OC < C=N/C(OC)=C(\O)CC < C=NC(OC)/C(O)=C/C < CO[C@@H]1C(=O)[C@@H](C)N1C
0, 64 ± 3, 66 ± 3, 67 ± 3, 77 ± 3, 100 ± 3, 105 ± 3

C/N=C1\SC(C)N(C)S1 < C[C@@H]1S[C@@]2(CN2)SN1C < CC(S)N(C)SC1=NC1 < CC([S-])[NH+](C)SC1=NC1 < CC(S)N(C)SC1=CN1
0, 91 ± 3, 168 ± 3, 276 ± 3, 316 ± 3

C=C/C=C\C#CO < O=C=C1CC12CC2 < O=C=CCC1=CC1 < OC#CCC1=CC1 < O[C]/C=C\C1=CC1
0, 25 ± 1, 33 ± 1, 160 ± 1, 226 ± 1

COC1(F)CN=CC=C1O < O[C@@H]1CC=N[C@@H]2CO[C@]12F < CO[C@@]1(F)C=NC=C[C@H]1O < COC1=CN=C[C@H](F)[C@H]1O < CO[C@@]1(F)CN=C[C@H]2O[C@H]21 < CO/C(F)=C/N=C\CC=O
0, 13 ± 3, 42 ± 3, 55 ± 3, 88 ± 3, 104 ± 3

CS[C@@H]1CCC(=O)[C@H]1S < CSC1CCC(O)=C1S < CCC(SC)C(=S)C=O < CC[C@@H](SC)[C@@H]1SC1=O < CCC(SC)C(S)=C=O
0, 26 ± 3, 72 ± 3, 80 ± 3, 87 ± 3